Easiest reactions found, calculated (gas phase, electronic energies; products apart)

Reactant: BC(C=C=C)OC
Product: C=C[C@H]1B[C@H]1OC
Reaction energy: 2.6 ± 0.5 kcal/mol
Barrier: 12.0 ± 0.5 kcal/mol

Reactant: BC(C=C=C)OC
Product: C=C[C@H]1[BH2-][C@H]1[O+]=C
Reaction energy: 27.4 ± 0.5 kcal/mol
Barrier: 45.2 ± 0.5 kcal/mol

Reactant: BC(C=C=C)OC
Product: C=C1[C@H]2[BH2-][C@H]2[O+]1C
Reaction energy: 31.6 ± 0.5 kcal/mol
Barrier: 46.3 ± 0.5 kcal/mol

Reactant: BC(C=C=C)OC
Product: BCOCC=C=C
Reaction energy: 0.9 ± 0.5 kcal/mol
Barrier: 70.1 ± 0.5 kcal/mol


Reactant: OCN1CC1O
Product: O=CCNCO
Reaction energy: -20.0 ± 0.4 kcal/mol
Barrier: 42.5 ± 0.5 kcal/mol

Reactant: OCN1CC1O
Product: C=O.OC1CN1
Reaction energy: 18.1 ± 0.4 kcal/mol
Barrier: 48.8 ± 0.4 kcal/mol

Reactant: OCN1CC1O
Product: [CH2-]/[N+](=C\O)CO
Reaction energy: 23.5 ± 0.4 kcal/mol
Barrier: 50.7 ± 0.5 kcal/mol

Reactant: OCN1CC1O
Product: C=NCC(O)O
Reaction energy: -19.2 ± 0.4 kcal/mol
Barrier: 55.9 ± 0.4 kcal/mol

Reactant: OCN1CC1O
Product: C=NC(O)CO
Reaction energy: -14.0 ± 0.4 kcal/mol
Barrier: 64.4 ± 0.4 kcal/mol


Reactant: CC1=C2[C@H](O)[C@H]2C1
Product: CC1=CC(C=O)C1
Reaction energy: -59.6 ± 0.4 kcal/mol
Barrier: 19.5 ± 0.4 kcal/mol

Reactant: CC1=C2[C@H](O)[C@H]2C1
Product: C=C(C)C1=CC1O
Reaction energy: -32.0 ± 0.3 kcal/mol
Barrier: 41.2 ± 0.5 kcal/mol


Reactant: CC(=O)/C(C)=C/C1NO1
Product: CC(=O)/C(C)=C/C(N)=O
Reaction energy: -69.4 ± 0.6 kcal/mol
Barrier: 39.7 ± 2.1 kcal/mol

Reactant: CC(=O)/C(C)=C/C1NO1
Product: CC(=O)/C(C)=C/C=[NH+]\[O-]
Reaction energy: -13.9 ± 0.6 kcal/mol
Barrier: 40.9 ± 2.1 kcal/mol

Reactant: CC(=O)/C(C)=C/C1NO1
Product: C=C(C(C)=O)[C@H]1O[C@@H]1N
Reaction energy: -29.5 ± 0.6 kcal/mol
Barrier: 48.1 ± 0.6 kcal/mol

Reactant: CC(=O)/C(C)=C/C1NO1
Product: C=C(/C=C/NO)C(C)=O
Reaction energy: -6.6 ± 0.6 kcal/mol
Barrier: 74.7 ± 0.8 kcal/mol